Computed reactant, transition state and product (gas phase, no zero-point energy; ±0.7 kcal/mol)

C=CC1=C(C)CC(O)(Br)C1 → Br.C=CC1=C(C)CC(=O)C1 (loss of hydrogen bromide)

Reactant (Å):
C -1.29 2.81 -0.29
C -1.47 1.51 -0.02
C -0.41 0.52 -0.05
C -0.54 -0.80 0.16
C -1.77 -1.58 0.47
C 0.78 -1.51 -0.01
C 1.79 -0.36 0.04
O 2.93 -0.51 -0.74
Br 2.34 -0.15 1.95
C 1.02 0.88 -0.37
H -2.12 3.50 -0.26
H -0.32 3.21 -0.55
H -2.47 1.16 0.23
H -2.66 -0.96 0.49
H -1.68 -2.07 1.44
H -1.92 -2.36 -0.28
H 0.97 -2.28 0.74
H 0.84 -1.97 -1.00
H 3.41 -1.28 -0.44
H 1.38 1.78 0.13
H 1.15 1.03 -1.45

Transition state (Å), 28 kcal/mol above it:
C -1.34 2.81 -0.47
C -1.52 1.52 -0.17
C -0.46 0.53 -0.17
C -0.56 -0.78 0.11
C -1.77 -1.55 0.50
C 0.76 -1.48 -0.03
C 1.70 -0.35 -0.27
O 2.95 -0.43 -0.53
Br 2.83 -0.83 2.31
C 0.96 0.91 -0.50
H -2.17 3.51 -0.45
H -0.37 3.21 -0.74
H -2.51 1.18 0.10
H -2.66 -0.93 0.53
H -1.62 -2.00 1.49
H -1.95 -2.37 -0.20
H 1.06 -2.10 0.82
H 0.80 -2.11 -0.93
H 3.33 -1.07 0.15
H 1.39 1.68 0.15
H 1.11 1.25 -1.54

Product (Å), at 1 kcal/mol:
C -1.53 2.68 -1.23
C -1.66 1.47 -0.67
C -0.53 0.65 -0.27
C -0.60 -0.58 0.30
C -1.81 -1.36 0.66
C 0.77 -1.14 0.56
C 1.71 -0.07 0.05
O 2.92 -0.12 0.06
Br 3.96 -2.92 1.40
C 0.89 1.09 -0.48
H -2.41 3.25 -1.51
H -0.57 3.12 -1.44
H -2.65 1.08 -0.48
H -2.73 -0.84 0.41
H -1.82 -1.58 1.73
H -1.81 -2.32 0.13
H 0.96 -1.34 1.62
H 0.96 -2.09 0.04
H 3.62 -1.66 0.79
H 1.15 2.00 0.05
H 1.14 1.26 -1.53

Changing bonds at start, saddle and product (Å; atoms numbered as listed): C7–Br9 2.00, 2.86, 3.87; O8–H19 0.96, 1.01, 1.84; Br9–H19 2.85, 2.23, 1.44